C=CC1CS1 with 10 partners: lowest calculated barriers found (gas phase, no zero-point energy; relative to separate molecules; from a machine-learned potential)

- ozone → C1OOO[C@H]1[C@H]1CS1 (barrier 17 ± 6 kJ/mol, reaction energy -231 ± 7 kJ/mol)
- formonitrile oxide → C1=NOC[C@H]1[C@@H]1CS1 (barrier 66 ± 2 kJ/mol, reaction energy -182 ± 2 kJ/mol)
- 1,3-butadiene → C1=CC[C@H]([C@H]2CS2)CC1 (barrier 96 ± 3 kJ/mol, reaction energy -184 ± 3 kJ/mol)
- isoprene → CC1=CCC[C@H]([C@@H]2CS2)C1 (barrier 99 ± 3 kJ/mol, reaction energy -186 ± 3 kJ/mol)
- pyridine → C1=C[C@H]2C[C@@H]([C@H]3CS3)[C@@H]1C=N2 (barrier 123 ± 3 kJ/mol, reaction energy -22 ± 3 kJ/mol)
- formic acid → C[C@H](OC=O)[C@H]1CS1 (barrier 135 ± 2 kJ/mol, reaction energy -74 ± 2 kJ/mol)
- acetic acid → CC(=O)O[C@H](C)[C@H]1CS1 (barrier 140 ± 3 kJ/mol, reaction energy -71 ± 3 kJ/mol)
- methanethiol → CS[C@H](C)[C@@H]1CS1 (barrier 175 ± 2 kJ/mol, reaction energy -101 ± 2 kJ/mol)
- dimethylamine → CN(C)CCC1CS1 (barrier 179 ± 2 kJ/mol, reaction energy -86 ± 2 kJ/mol)
- silane → C=CCCS[SiH3] (barrier 194 ± 9 kJ/mol, reaction energy -166 ± 2 kJ/mol)